Calculated reactions, lowest barriers found (gas phase, electronic energies; relative to separate molecules; closed-shell steps only; machine-learned potential, ±4 kJ/mol)

Reactant: C=C/C=C/OC.COC(=O)OCC#N
Product: COC=C=CCC(O)(OC)OCC#N
Barrier: 250 kJ/mol
Reaction energy: 86 kJ/mol

Reactant: C=C/C=C/OC.COC(=O)OCC#N
Product: CO/C=C/CCC(C#N)OC(=O)OC
Barrier: 333 kJ/mol
Reaction energy: -99 kJ/mol

---

Reactant: C=C/C=C/OC.COC(=O)OCBr
Product: CO[C@@H]1C=CCO[C@]1(OC)OCBr
Barrier: 210 kJ/mol
Reaction energy: 14 kJ/mol

---

Reactant: C=C/C=C/OC.COC(=O)OCCC#N
Product: CO[C@@H]1C=CC[C@@](OC)(OCCC#N)O1
Barrier: 160 kJ/mol
Reaction energy: -19 kJ/mol